Hydrogen transfer between molecules, calculated (gas phase, no zero-point energy; relative to separate molecules; products in contact; closed-shell steps only)

reaction energy, barrier in kcal/mol
C=NC1NN1.S=C1CC=CS1 → C=NC1[N-]N1.S=C1CCC=[S+]1: 46.3 ± 2.1, 50.7 ± 2.2
Cl.N/C=C\O → [Cl-].[NH2+]=CCO: -5.7 ± 0.3, 8.1 ± 0.3
Br.O/C=C\c1ccco1 → O/C=C\C1=[O+]CC=C1.[Br-]: 4.7 ± 0.6, 16.3 ± 0.6
Br.O/C=C/B(O)O → OB(O)CC=[OH+].[Br-]: 17.8 ± 0.5, 18.7 ± 0.5
C=C(P)C=O.NSC(O)=C=O → C=C([PH-])C=O.N/[S+]=C(\O)C=O: 12.5 ± 2.1, 27.9 ± 2.1
CS(=O)/C=C/O.NN → CS(=O)/C=C/[O-].N[NH3+]: -3.9 ± 0.6, 7.7 ± 0.6
C=CN(C)C.CP(C)/C=C/O → CC=[N+](C)C.CP(C)/C=C/[O-]: 14.9 ± 0.8, 17.8 ± 0.8
N/C=C/O.O=[O+][O-] → [NH2+]=CC=O.[O-]OO: -19.2 ± 2.1, 3.5 ± 2.1